Hydrogen transfer between molecules, calculated barrier and reaction energy (gas phase, no zero-point energy; relative to the pair in contact; products in contact; ±3 kJ/mol)

barrier, reaction energy in kJ/mol
- C=C/C=C\CCl.[OH-] → C=C[CH-]/C=C/Cl.O: 19, -28
- C/C=C/C(F)F.C=C[O-] → C/C=C/[C-](F)F.CC=O: 102, +88
- C/C=C/C(F)F.[CH2-]C#N → C/[C-]=C/C(F)F.CC#N: 110, +68
- C=C/C=C/C=C.C=[NH2+] → C=C[CH+]/C=C/C.C=N: 65, +48
- C=C/C=C/CC#N.[CH2-]C#N → C=C/C=[C-]/CC#N.CC#N: 85, +62